Isomers by computed energy, kJ/mol (electronic energies, gas phase; best shapes found; from a machine-learned potential, ±2 kJ/mol)

| isomer | energy |
|---|---|
| C=C(Cl)C(=O)C=O | 0 |
| O=CC1=C(Cl)CO1 | 102 |
| O=C/C(Cl)=C1/CO1 | 114 |